Lowest calculated barriers found (gas phase, electronic energies; reactants and products apart; from a machine-learned potential)

**C=C(O)OCCl.SC1CN=CO1**

| product | barrier (kJ/mol) | reaction energy (kJ/mol) | kind |
|---|---|---|---|
| O=C(C[C@@H]1NC[C@@H](S)O1)OCCl | 31 ± 4 | -145 ± 4 | addition |
| C[C@@](O)(OCCl)[C@@H]1N=C[C@H](S)O1 | 191 ± 4 | -106 ± 4 | addition |
| O=C(CN1COC(S)C1)OCCl | 192 ± 4 | -95 ± 4 | addition |


**C=C([C@@](C)(N)CC)[C@@]1(C)CN1**

| product | barrier (kJ/mol) | reaction energy (kJ/mol) | kind |
|---|---|---|---|
| CCC(C)(N)C1=C(C)CNC1 | 227 ± 9 | -92 ± 3 | [1,3] shift of a group |
| C=C([C@H](C)C=N)[C@@](C)(N)CC | 236 ± 9 | -63 ± 3 |  |
| CCC(C)(N)/C(C)=C(\C)C=N | 247 ± 9 | -57 ± 3 |  |
| C=C(/C(C)=C/N)C(C)(N)CC | 254 ± 3 | -61 ± 3 |  |
| C=C(/C(C)=N\C)C(C)(N)CC | 297 ± 3 | -45 ± 3 |  |
| C=CC1(C)CN1.CCC(C)=N | 411 ± 3 | 59 ± 3 |  |


**C/C(=C\F)CS.CN(CF)PN**

| product | barrier (kJ/mol) | reaction energy (kJ/mol) | kind |
|---|---|---|---|
| C/C(=C\N(C)CF)CS.NPF | 217 ± 4 | -71 ± 4 |  |
| CN(CF)P(N)C(C)(CF)CS | 339 ± 4 | -98 ± 4 | addition |
| CN(PN)[C@@H](F)[C@](C)(CF)CS | 400 ± 4 | -81 ± 4 | addition |